Isomers, calculated energies in kJ/mol (gas phase, no zero-point energy; best shapes found; machine-learned potential)

O=CN(C(=O)CF)C(F)(F)F  0
O=C(CF)/N=C/OC(F)(F)F  28 ± 3
OC(=C/F)/N=C/OC(F)(F)F  97 ± 3
FC1O/C1=N/COC(F)(F)F  164 ± 3
[O-]C(=C\F)/[NH+]=C/OC(F)(F)F  195 ± 3

C=C[C@@H]1C[C@@H](F)N1  0
C=CN1CCC1F  2 ± 2
C=CC1CN1CF  44 ± 2
C=CC(F)N1CC1  48 ± 2
FC[C@@H]1[C@H]2CCN12  77 ± 2
C=CC1CCN1F  188 ± 2

CP(C)c1ccc(C(N)=O)cc1  0
CP(C)c1ccc(C(=N)O)cc1  47 ± 4
CP(C)C1=CCC2(C=C1)OC2=N  281 ± 4

Oc1ccc(CF)cc1  0
O=C1C=CC(CF)C=C1  74 ± 3
O=C1C=CC(CF)=CC1  76 ± 3
OC1=C=CC(CF)=CC1  296 ± 3

CC1C=C(C#N)C(=O)O1  0
CC1OC=C(C#N)C1=O  42 ± 3
CC(=O)/C=C(/C#N)C=O  97 ± 3
C=CC(O)C(=C=O)C#N  155 ± 3
C[C@@H]1O[C@H]1C(=C=O)C#N  188 ± 3
CC(C=O)N=C=C=C=O  193 ± 3

COCc1ccc(C(C)=O)cc1  0
COCc1ccc(CC=O)cc1  38 ± 2
COCc1ccc(C2CO2)cc1  125 ± 2

C/C=C/c1cccc(CCO)c1  0
C=C(C)c1cccc(CCO)c1  8 ± 2
C=CCc1cccc(CCO)c1  20 ± 2
OCCc1cccc(C2CC2)c1  39 ± 2

CS(=O)(=O)CC(=O)/N=C/OC(F)(F)F  0
CS(=O)(O)=CC(=O)/N=C/OC(F)(F)F  151 ± 4
C=S(C)(=O)OC(N=C=O)OC(F)(F)F  187 ± 4
C=S1(=O)CC(O)(/N=C/OC(F)(F)F)O1  249 ± 4

C=CCCC(=O)F  0
C=C1CCC(F)O1  25 ± 2
C=C1CC(F)CO1  62 ± 2
C=C(O)C/C=C/F  106 ± 2
C#CCCC(O)F  133 ± 2
CC1=[O+][C-](F)CC1  248 ± 9

CC(=O)c1ccc(OC(F)(F)F)cc1  0
O=CCc1ccc(OC(F)(F)F)cc1  38 ± 4
FC(F)(F)Oc1ccc(C2CO2)cc1  125 ± 4
FC(F)(F)OC12C=CC(=COC1)C=C2  390 ± 4